[1,5] hydrogen shift, calculated (gas phase, no zero-point energy; closed-shell steps only; from a machine-learned potential, ±3 kJ/mol)

barrier in kJ/mol
C[C@@H]1CN=NC(=O)[C@@]1(C)N | C[C@@H]1C=NN=C(O)[C@@]1(C)N | 320
CC(=O)SC1=C(C)CN=C1 | CC(=O)SC1=CN=CC1C | 120
CCCC1=CN=C(Cl)C1 | CCCC1=CC(Cl)N=C1 | 143
O=C(F)C1=C(F)NC1 | O/C(F)=C1/CN=C1F | 350
CC1=CN=C[C@@H](F)[C@@H]1P | C[C@H]1C=NC=C(F)[C@@H]1P | 192
CC/C(=C/NC)C(C)=S | CCC(/C=N/C)=C(\C)S | 46
CNC(=C=C=O)NC=N | C/N=C(/C#CO)NC=N | 280
CCCC1=CN=C(Cl)C1 | CCCC1C=NC(Cl)=C1 | 137
CC#CC(=O)CCC(=O)P(C)C | C=C=C=C(O)CCC(=O)P(C)C | 260
C#CC1=C(N)[C@@H](N)[C@@](C)(F)O1 | C=C=C1O[C@](C)(F)[C@H](N)C1=N | 182
C=NC(=O)C#CNN | C=NC(O)=C=C=NN | 190
C=C=C(C)/N=C(/[SiH3])C(C)=N | C=C/C(C)=N\C(=[SiH2])C(C)=N | 218
CC/C=C(C)/C=C\S | CCC/C(C)=C/C=S | 186
C=C=C(PN)C(=N)SC=O | C#C/C(PN)=C(\N)SC=O | 240
C/C=C1\C=C(Cl)C(OC)CC1 | CCC1=CC(Cl)=C(OC)CC1 | 296